Calculated reactions, lowest barriers found (gas phase, electronic energies; relative to separate molecules; products apart, ions in contact; machine-learned potential)

Reactant: CN1[C@@H](F)CCC[C@]1(N)F
Product: CN1C(=N)CCCC1F.F
Barrier: 103 ± 3 kJ/mol
Reaction energy: +29 ± 3 kJ/mol

Reactant: CN1[C@@H](F)CCC[C@]1(N)F
Product: C[NH+]1C(=N)CCCC1F.[F-]
Barrier: 264 ± 3 kJ/mol
Reaction energy: +178 ± 3 kJ/mol

Reactant: CN1[C@@H](F)CCC[C@]1(N)F
Product: CNC(F)CC/C=C(/N)F
Barrier: 329 ± 3 kJ/mol
Reaction energy: +97 ± 3 kJ/mol

Reactant: CN1[C@@H](F)CCC[C@]1(N)F
Product: CCCC(F)N(C)C(=N)F
Barrier: 407 ± 3 kJ/mol
Reaction energy: +48 ± 3 kJ/mol

---

Reactant: NC1(CCl)NC/C1=N/O
Product: N#CCNC(=N)CCl.O
Barrier: 183 ± 3 kJ/mol
Reaction energy: -192 ± 3 kJ/mol

Reactant: NC1(CCl)NC/C1=N/O
Product: C=N.NC(=C=NO)CCl
Barrier: 213 ± 3 kJ/mol
Reaction energy: +137 ± 3 kJ/mol

Reactant: NC1(CCl)NC/C1=N/O
Product: N[C@@]1(CCl)NC[C@@H]1N=O
Barrier: 305 ± 3 kJ/mol
Reaction energy: +52 ± 3 kJ/mol

Reactant: NC1(CCl)NC/C1=N/O
Product: N=C(CCl)/C(CN)=N\O
Barrier: 356 ± 3 kJ/mol
Reaction energy: -56 ± 3 kJ/mol

---

Reactant: ClC1N=NCN1
Product: N#N.[CH2-]/[NH+]=C/Cl
Barrier: 70 ± 2 kJ/mol
Reaction energy: 0 ± 2 kJ/mol

Reactant: ClC1N=NCN1
Product: Cl.c1nnc[nH]1
Barrier: 110 ± 2 kJ/mol
Reaction energy: -70 ± 2 kJ/mol

Reactant: ClC1N=NCN1
Product: C1=NCN=N1.Cl
Barrier: 115 ± 2 kJ/mol
Reaction energy: +23 ± 2 kJ/mol

Reactant: ClC1N=NCN1
Product: Cl.c1nc[nH]n1
Barrier: 224 ± 2 kJ/mol
Reaction energy: -96 ± 2 kJ/mol

Reactant: ClC1N=NCN1
Product: Clc1nnc[nH]1.[H][H]
Barrier: 263 ± 2 kJ/mol
Reaction energy: +21 ± 2 kJ/mol

---

Reactant: BOC1C=CC1.O=NCCOP
Product: POCCN1OBO[C@H]2C[C@@H]1C2
Barrier: 72 ± 4 kJ/mol
Reaction energy: -337 ± 4 kJ/mol

Reactant: BOC1C=CC1.O=NCCOP
Product: BO[C@H]1C[C@H](O/N=C\COP)C1
Barrier: 121 ± 4 kJ/mol
Reaction energy: -155 ± 4 kJ/mol

Reactant: BOC1C=CC1.O=NCCOP
Product: BO[C@@H]1CC[C@@H]1O/N=C\COP
Barrier: 121 ± 4 kJ/mol
Reaction energy: -155 ± 4 kJ/mol

Reactant: BOC1C=CC1.O=NCCOP
Product: BO[C@@H]1C=C[C@@H]1ONCCOP
Barrier: 121 ± 4 kJ/mol
Reaction energy: -81 ± 4 kJ/mol

Reactant: BOC1C=CC1.O=NCCOP
Product: BO[C@H]1C[C@H]([C@@H](CN=O)OP)C1
Barrier: 362 ± 4 kJ/mol
Reaction energy: -136 ± 4 kJ/mol